Isomers, calculated energies in eV (gas phase, no zero-point energy; best shapes found; ±0.02 eV)

isomer,energy
NC(F)CSNS,0.00
NC(CF)SNS,0.45
NC(CF)[NH+]([S-])S,1.11
NC(CF)[SH+]N[S-],2.15